Computed activation energies (gas phase, electronic energies; closed-shell steps only)

reaction, barrier (kJ/mol)
O=C1CC=NC1Cl>>Cl.O=C1C=CN=C1  190 ± 2
O=C1CC=NC1Cl>>C=C/N=C\C(=O)Cl  223 ± 2
O=C1CC=NC1Cl>>OC1=CC=NC1Cl  313 ± 2
O=C1CC=NC1Cl>>OC1=C(Cl)N=CC1  337 ± 2
O=C1CC=NC1Cl>>[C-]#[N+]C(Cl)C(C)=O  343 ± 2
C=CCN1CCS1>>C=C/C=N\CCS  179 ± 9
C=CC(OC(F)(F)F)SC#N>>FC(F)(F)O/C=C/CN=C=S  92 ± 3
C=CC(OC(F)(F)F)SC#N>>C=CC(N=C=S)OC(F)(F)F  200 ± 3
C=CC(OC(F)(F)F)SC#N>>N#CS/C=C/CF.O=C(F)F  216 ± 3
C=CC(OC(F)(F)F)SC#N>>FC(F)(F)O[C@H]1C[C@@H]1N=C=S  241 ± 3
C[C@H]1[C@@H](N)C[C@]1(C)N>>C/C=C\N.C=C(C)N  281 ± 9
C[C@H]1[C@@H](N)C[C@]1(C)N>>C[C@H]1C=C[C@]1(C)N.N  306 ± 2
C[C@H]1[C@@H](N)C[C@]1(C)N>>CC1=C[C@H](N)[C@@H]1C.N  312 ± 2
C[C@H]1[C@@H](N)C[C@]1(C)N>>CC(=N)[C@@H](C)[C@H](C)N  360 ± 2
C[C@H]1[C@@H](N)C[C@]1(C)N>>CC(C=N)C(C)(C)N  378 ± 2
C[C@H]1[C@@H](N)C[C@]1(C)N>>CCC(C)(N)CC=N  378 ± 2